Easiest reactions found, calculated (electronic energies, gas phase; relative to separate molecules; products apart, ions in contact)

reaction, barrier, reaction energy (kcal/mol)
CC(C)(C)CC1C[OH+]1>>CC(C)(C)C[CH+]CO  12.5 ± 0.3  2.1 ± 0.3
CC(C)(C)CC1C[OH+]1>>C[C+](C)C(C)CCO  23.1 ± 0.3  -14.4 ± 0.3
CC(C)(C)CC1C[OH+]1>>CCC(CO)[C+](C)C  28.1 ± 0.3  -12.6 ± 0.3
CC(C)(C)CC1C[OH+]1>>C.C=C(C)CC1C[OH+]1  97.0 ± 0.3  21.4 ± 0.3
CCO/C(S)=C(/C)CNC>>CCO.CNCC(C)=C=S  37.4 ± 0.7  18.2 ± 0.7
CCO/C(S)=C(/C)CNC>>CC[OH+]/C([S-])=C(/C)CNC  37.8 ± 0.7  34.1 ± 0.7
CCO/C(S)=C(/C)CNC>>C=C.CNCC(C)C(=O)S  42.1 ± 0.7  0.1 ± 0.7
CCO/C(S)=C(/C)CNC>>C=C.CNC/C(C)=C(\O)S  68.2 ± 0.7  17.7 ± 0.7
CCO/C(S)=C(/C)CNC>>CCC(C)(CNC)C(=O)S  70.2 ± 0.7  -25.8 ± 0.7
C/C=C/C(CS)CCO>>C=S.CC/C=C/CCO  43.0 ± 0.6  28.3 ± 0.6
C/C=C/C(CS)CCO>>C[C@H]1C[C@@H](CCO)CS1  58.0 ± 2.1  -18.6 ± 0.6
C/C=C/C(CS)CCO>>CC[C@H]1OCC[C@@H]1CS  58.8 ± 0.6  -10.5 ± 0.6
C/C=C/C(CS)CCO>>C=CO.CC/C=C\CS  63.0 ± 0.7  21.7 ± 0.6
C/C=C/C(CS)CCO>>C[C@H]1C[C@@H](CS)CCO1  65.9 ± 0.6  -16.0 ± 0.6
C/C=C/C(CS)CCO>>C[C@H]1C[C@H](CS)CCO1  66.4 ± 0.6  -14.1 ± 0.6
C/C=C/C(CS)CCO>>C/C=C/CCCO.C=S  79.2 ± 0.6  27.0 ± 0.6
C/C=C/C(CS)CCO>>C/C=C/C(C)CS.C=O  92.8 ± 0.7  17.6 ± 0.6
COCOC(=[OH+])C1CO1>>C[OH+]COC(=O)C1CO1  9.4 ± 0.4  9.1 ± 0.4
COCOC(=[OH+])C1CO1>>C=O.C[OH+]C(=O)C1CO1  65.4 ± 0.4  21.2 ± 0.4
COC1=C(F)CC=C1O>>COC1=C(O)CC=C1F  37.3 ± 0.7  1.4 ± 0.6
COC1=C(F)CC=C1O>>COC1=C(O)C=CC1F  43.2 ± 0.6  4.5 ± 0.6
COC1=C(F)CC=C1O>>C=[O+][C-]1C(O)=CCC1F  84.0 ± 2.1  40.0 ± 2.1
COC1=C(F)CC=C1O>>C[OH+]/[C-]=C(\F)CC=C=O  90.1 ± 0.6  85.2 ± 0.6
COC1=C(F)CC=C1O>>CO/C=C(\F)CC=C=O  95.3 ± 0.6  15.5 ± 0.6
C=C=C(Cl)C(N)(F)C(=C)C>>C=C1C[C@]2(C)[C@@](N)(F)[C@]12Cl  32.4 ± 0.7  0.3 ± 0.7
C=C=C(Cl)C(N)(F)C(=C)C>>C/C(CCC#CCl)=C(/N)F  39.7 ± 0.7  6.1 ± 0.7
C=C=C(Cl)C(N)(F)C(=C)C>>C=C=C(Cl)C(=N)C(=C)C.F  39.7 ± 0.7  12.1 ± 0.7
C=C=C(Cl)C(N)(F)C(=C)C>>C=C(C)C(=N)F.CC#CCl  56.3 ± 0.7  17.3 ± 0.7
BCCC1=CC1.C[C@H]1N[C@H]1O>>BCCC(=C)CNC(C)C=O  40.6 ± 0.8  -65.7 ± 0.8
CC(O)(CS)OOS>>CC([O-])(O)CS.O=[SH+]  7.6 ± 2.1  3.1 ± 2.1
CC(O)(CS)OOS>>CC(=O)CS.OOS  48.2 ± 0.6  15.8 ± 0.6